Computed reactions and their energies (gas phase, electronic energies; relative to separate molecules; ±4 kJ/mol)

**C#CCC1=CC(=O)NC1=O.C#N**
* C#C/C=C1\C(=O)NC(=O)C1C=N, ΔE = -35 kJ/mol
* C#C/C=C1\C(=O)NC(=O)C1N=C, ΔE = 2 kJ/mol
* C#CCC1=C=C(OC=N)NC1=O, ΔE = 267 kJ/mol
* C#CCC12C=C(NC1=O)OC=N2, ΔE = 274 kJ/mol
* C#CCC1=C2NC(=O)C1N=CO2, ΔE = 285 kJ/mol